Calculated reaction energies (electronic energies, gas phase; closed-shell steps only; ±0.03 eV)

{
 "reactant": "CO/C(=N\\C(=S)Br)ON",
 "reactions_ev": [
  {
   "product": "CS/C(Br)=N\\C(=O)ON",
   "reaction_energy": -0.78,
   "type": "[1,5] shift of a group"
  }
 ]
}